Calculated barriers (gas phase, no zero-point energy)

**C=CC(O/C=C/C#CC)[N+](=O)[O-]**

| product | barrier (eV) | kind |
|---|---|---|
| CC#C/C=C/O/C=C\CON=O | 1.61 ± 0.04 | [2,3] sigmatropic shift |
| C=CC(O/C=C/C#CC)ON=O | 2.11 ± 0.04 | [1,2] shift of a group |
| C=C=CO/C=C/C#CC.O=NO | 2.40 ± 0.04 |  |
| C=C/C(O/C=C/C#CC)=[N+](/[O-])O | 2.76 ± 0.04 | [1,3] hydrogen shift |
| CC#C/C=C/OC1C=CON1O | 2.96 ± 0.04 |  |

**C#CC/C=C/OC(C)C=C**

| product | barrier (eV) | kind |
|---|---|---|
| C#CCC(C=O)C/C=C/C | 1.23 ± 0.02 | [3,3] sigmatropic shift |
| C#CCCC=O.C=CC=C | 1.95 ± 0.02 | loss of butadiene |
| C#CCC=C=O.C/C=C/C | 2.11 ± 0.02 |  |
| C=CC(C)OC1C=CC=C1 | 2.96 ± 0.02 |  |
| C=CC(C)O/C=C/C1C=C1 | 3.09 ± 0.02 |  |
| C#COC(C)C=C.C=C=C | 3.45 ± 0.02 |  |

**C=CC(O/C=C\Br)C1CC1**

| product | barrier (eV) | kind |
|---|---|---|
| O=CC(Br)C/C=C/C1CC1 | 1.20 ± 0.03 | [3,3] sigmatropic shift |
| C/C=C/C1CC1.O=C=CBr | 1.95 ± 0.03 |  |
| C/C=C\C1CC1.O=C=CBr | 2.06 ± 0.03 |  |
| C=CC=C1CC1.O=CCBr | 2.20 ± 0.03 |  |
| Br[C@@H]1C[C@H]2[C@@H]1O[C@H]2C1CC1 | 3.63 ± 0.03 |  |

**C=CC(CC#N)O/C=C/CCl**

| product | barrier (eV) | kind |
|---|---|---|
| N#CC/C=C/CC(C=O)CCl | 1.53 ± 0.03 | [3,3] sigmatropic shift |
| C=C=NC/C=C\O/C=C/CCl | 2.31 ± 0.03 | [3,3] sigmatropic shift |
| N#CC[C@@H]1O[C@@H]2C[C@H]1[C@H]2CCl | 2.42 ± 0.09 |  |
| C[C@@H]1[C@@H](C#N)[C@@H]1O/C=C/CCl | 3.42 ± 0.09 |  |
| N#CCC1CCC(CCl)=CO1 | 3.60 ± 0.09 |  |
| C=CC(C=C=N)O/C=C/CCl | 4.02 ± 0.03 |  |